Calculated reactions, lowest barriers found (gas phase, electronic energies; products apart; closed-shell steps only)

reaction, barrier, reaction energy (kJ/mol)
C/N=C/C(C)COC -> C=C(C)/C=N/C.CO | 269 ± 2 | 47 ± 2
C/N=C/C(C)COC -> CN/C=C(/C)COC | 294 ± 2 | 19 ± 2
C/N=C/C(C)COC -> C/N=C/C(C)C.C=O | 374 ± 9 | 37 ± 2
C/N=C/C(C)COC -> CN[C@@H]1COC[C@H]1C | 382 ± 2 | -42 ± 2
CC(CCl)C[BH2-]N(C=[NH2+])N(C)C -> CC(CCl)CBN(CN)N(C)C | 145 ± 4 | -53 ± 4
CN1CCNC=N1 -> C/N=N/C=N.C=C | 270 ± 2 | 167 ± 2
CN1CCNC=N1 -> CN1CCN[C]N1 | 284 ± 2 | 117 ± 2
CN1CCNC=N1 -> C[NH+]1C[CH-]NC=N1 | 301 ± 2 | 244 ± 2
CN1CCNC=N1 -> C.C1=NCCN=N1 | 365 ± 2 | 101 ± 2
CN1CCNC=N1 -> C=CN(C)NC=N | 374 ± 2 | 71 ± 2
CN1CCNC=N1 -> C=[N+](C)[N-]/C=N\C | 432 ± 2 | 160 ± 2
C[C@@H]1N[C@]1(S)[C@@H](C)O -> C[C@H](N)C(=S)[C@@H](C)O | 138 ± 2 | -48 ± 2
C[C@@H]1N[C@]1(S)[C@@H](C)O -> CCNC(=S)C(C)O | 228 ± 2 | -108 ± 2